Computed reactions and their energies (electronic energies, gas phase; relative to separate molecules; closed-shell steps only; machine-learned potential, ±0.4 kcal/mol)

reaction, reaction energy (kcal/mol)
C=COC.O=C/C=C\O>>COC(C)C(C=O)C=O,-25.6
C=COC.O=C/C=C\O>>CO[C@H]1C[C@H](O)C=CO1,-29.2
C=COC.O=C/C=C\O>>CO[C@H]1COC=C[C@H]1O,-22.1
C=COC.O=C/C=C\O>>COCCC(C=O)C=O,-23.8
C=COC.O=C/C=C\O>>COCCO/C=C\C=O,-11.8
C=COC.O=C/C=C\O>>C=C(OC)C(O)CC=O,-21.7
CO/C=C\O.NN>>COCC(O)NN,-21.0
C=C(C)/C=C\O.CC(=O)O>>C=C(/C=C\O)CC(C)(O)O,+3.1